Calculated reactions, lowest barriers found (gas phase, no zero-point energy; products apart; machine-learned potential, ±0.6 kcal/mol)

# C[BH2-][OH+]CC(=O)OC

| product | reaction energy (kcal/mol) | barrier (kcal/mol) | kind |
|---|---|---|---|
| CBOCC(O)OC | -25 | 26 |  |
| CBO.COC(C)=O | -42 | 66 |  |